Calculated reactions (gas phase, electronic energies; relative to separate molecules; from a machine-learned potential)

Start: C/N=N/CCCl.C=C1CN=C1N

| product | barrier (kcal/mol) |
|---|---|
| C=NN(CCCl)C1(N)NCC1=C | 22.2 ± 0.9 |
| C=C1CN(N(C)NCCCl)C1=N | 34.6 ± 0.9 |

* * *

Start: C=C(C)[C@@]1(C)OC[C@H]1C

| product | barrier (kcal/mol) |
|---|---|
| C=CCOC(C)=C(C)C | 47.9 ± 0.4 |
| C=C(C)/C(C)=C\C.C=O | 61.3 ± 0.4 |
| C=C(C)C(=C)C(C)CO | 61.7 ± 0.4 |
| C=C(C)C(C)=O.C=CC | 62.8 ± 0.4 |
| C=C(C)C1(C)[OH+]C[C-]1C | 92.6 ± 0.4 |

* * *

Start: CC[C@@H](N)[C@@]1([SiH3])CO1

| product | barrier (kcal/mol) |
|---|---|
| C=C(O[SiH3])C(N)CC | 52.5 ± 2.1 |
| CCC(N)C(=[SiH2])CO | 59.4 ± 0.6 |

* * *

Start: CN(C)C1(C)OC=C(Br)S1

| product | barrier (kcal/mol) |
|---|---|
| C=C(OCC(=S)Br)N(C)C | 44.7 ± 0.7 |

* * *

Start: CC[C-]1[S+]2OC12C

| product | barrier (kcal/mol) |
|---|---|
| CCC(=S)C(C)=O | 24.0 ± 2.1 |

* * *

Start: N#CC1=COC1Cl

| product | barrier (kcal/mol) |
|---|---|
| N#C/C(C=O)=C\Cl | 20.4 ± 0.5 |
| C#CC#N.O=CCl | 59.5 ± 0.5 |

* * *

Start: N#CC(=O)B1OCCCN1O

| product | barrier (kcal/mol) |
|---|---|
| N#CC(=O)[B-]1(O)[NH+]=CCCO1 | 46.0 ± 2.1 |
| N=C1ON2CCCOB2C1=O | 64.4 ± 0.8 |
| C=CCN(O)B(O)C(=O)C#N | 82.3 ± 0.8 |

* * *

Start: O=C=C(O)/N=C/C1=CC1

| product | barrier (kcal/mol) |
|---|---|
| O=C1C(O)=NC1C1=CC1 | 14.5 ± 0.7 |